Calculated barriers for different R in [R]C(CO)CC(F)(F)F (loss of formaldehyde) (gas phase, no zero-point energy; products apart; closed-shell steps only; lowest routes found; from a machine-learned potential, ±3 kJ/mol)

R = carboxymethyl: O=C(O)CC(CO)CC(F)(F)F → C=O.O=C(O)CCCC(F)(F)F

| R | barrier (kJ/mol) | reaction energy (kJ/mol) |
|---|---|---|
| methylthio | 391 | 81 |
| 4-fluorophenyl | 392 | 77 |
| propargyl | 398 | 78 |
| H | 401 | 75 |
| hydroxymethyl | 401 | 79 |
| 2-hydroxyethyl | 402 | 83 |
| carboxymethyl | 405 | 78 |